Computed reactions and their energies (electronic energies, gas phase; relative to separate molecules; ±0.8 kcal/mol)

reactant: N#CP1C2[C:3]1=[CH:4]2.O[C@@]12N[C@@H]1[C:2]2=[CH2:1]
product: N#CP1[C@@H]2[C@:3]13[CH2:1][C@@:2]1([C@H]4N[C@]41O)[C@@H:4]23
bonds: formed C1–C3, C2–C4
reaction energy: -47.2 kcal/mol